Easiest reactions found, calculated (electronic energies, gas phase; machine-learned potential, ±2 kcal/mol)

{
 "reactant": "CC1(N=S)CS1",
 "reactions_kcal_mol": [
  {
   "product": "CC1=NSSC1",
   "barrier": 14,
   "reaction_energy": -39,
   "type": "[1,3] shift of a group"
  },
  {
   "product": "CC12CSN1S2",
   "barrier": 43,
   "reaction_energy": 1
  },
  {
   "product": "CC1([S-])C[N+]1=S",
   "barrier": 53,
   "reaction_energy": 30,
   "type": "[1,3] shift of a group"
  }
 ]
}